Calculated barriers (gas phase, no zero-point energy; relative to separate molecules; closed-shell steps only)

reaction, barrier (kcal/mol)
N=C1OCC(Br)C1=N>>N=C1CC(Br)OC1=N  68 ± 1
N=C1OCC(Br)C1=N>>N=C1[OH+]CC(Br)=C1[NH-]  83 ± 1
N=C1OCC(Br)C1=N>>N=CC(=N)C(Br)C=O  88 ± 1
N=C1OCC(Br)C1=N>>N=C1N=CC(Br)CO1  97 ± 2
N=C1OCC(Br)C1=N>>N#CC(=N)OCCBr  99 ± 1
C#CC(=C)/C=C(/C)S>>C#C/C(C)=C/C(C)=S  22 ± 1
C#CC(=C)/C=C(/C)S>>C#C/C(C)=C\C(C)=S  46 ± 1
C#CC(=C)/C=C(/C)S>>CC1=C=CSC(C)=C1  54 ± 1
C#CC(=C)/C=C(/C)S>>C=C(S)C1C(=C)C1=C  59 ± 1
CC1=CCC1(Br)N=O>>C=C/C(C)=C(/Br)N=O  25 ± 1
CC1=CCC1(Br)N=O>>C=C=CC/C(Br)=N/O  45 ± 1
CC1=CCC1(Br)N=O>>CC1=C(N=O)CC1Br  48 ± 2
CON/C(C)=C(\C)Br>>C=O.CC(=N)C(C)Br  26 ± 1
CON/C(C)=C(\C)Br>>CO/N=C(\C)C(C)Br  50 ± 1
C=C/C(=C\NNC)SC>>CSC1=CC[NH+](C)N[CH-]1  40 ± 1
C=C/C(=C\NNC)SC>>C=CC(C=N)SC.C=N  44 ± 1
C=C/C(=C\NNC)SC>>CNNC1CC=C1SC  49 ± 1
C=C1CSCC1CC>>C=C.CC1=CCSC1  57 ± 1
C=C1CSCC1CC>>C=C(C)C(C=S)CC  72 ± 2
C=C1CSCC1CC>>CC[C@H]1[C@H]2SC[C@@]12C  77 ± 2
CC(C)=C(F)C(C)C>>CC(C)=C=C(C)C.F  70 ± 1
CC(C)=C(F)C(C)C>>CC#CC(C)C.CF  122 ± 1
CB(CO)CF.COC1N[SiH2]1>>COCN[SiH2]OCB(C)CF  14 ± 1